Loss of acetaldehyde: 11 computed examples (gas phase, electronic energies; products apart; closed-shell steps only; machine-learned potential, ±2 kJ/mol)

reaction energy in kJ/mol
- C=CO/N=C/[SiH3] → CC=O.N#C[SiH3]: -191
- CC[C@H](/C=C/N)[C@@H](C)O → CC=O.CCC/C=C/N: +65
- C[C@H](O)[C@@](C)(N)N=O → C/C(N)=[NH+]/[O-].CC=O: +23
- CC(O)N(C(O)=S)P(C)NO → CC=O.CP(/N=C(\O)S)NO: +88
- C=C1ON[Si@H]1[C@@H](C)O → CC1=[SiH]NO1.CC=O: +149
- C[C@H](O)[C@@](C)(N)N=O → C/C(N)=N\O.CC=O: -11
- CC[C@H](/C=C/N)[C@@H](C)O → CC/C=C/CN.CC=O: +82
- CC(=O)O[Si](C)(N)[SiH3] → CC=O.C[Si]1(N)O[SiH2]1: +128
- C/N=C(\F)OC(C)O → CC=O.CNC(=O)F: -21
- CCOC(=S)C(C)(C)C=O → CC(C)([C]S)C=O.CC=O: +287
- CC(=O)/C(O)=C(\Cl)C(C)(C)Cl → CC(C)(Cl)C(Cl)=C=O.CC=O: +113